Calculated relative energies of isomers, kcal/mol (electronic energies, gas phase; best shapes found; ±0.5 kcal/mol)

N=CC(=O)/C=C\O  0.0
NC1O/C1=C\C=O  28.4
N/C=C1/OC1C=O  42.8
N/C=C1/O/C1=C/O  63.4
N=C[C@]12O[C@H]1[C@@H]2O  68.1